Addition: 25 computed examples (gas phase, no zero-point energy; relative to separate molecules; closed-shell steps only; from a machine-learned potential)

barrier, reaction energy in kcal/mol
- CC(F)S.CNC([S-])=C=[OH+] → CNC(=S)[C@@H](O)[C@@](C)(F)S: 18.1 ± 0.7, -63.2 ± 0.7
- C/C(=C\Br)NO.C=CC(F)C=S → C=C/C(F)=C/SC(C)(CBr)NO: 27.4 ± 0.9, -29.1 ± 0.8
- C=N/N=C(\C)S.S=C1OC=C1Cl → C=NN(C(=C)S)C1(S)OC=C1Cl: 27.9 ± 0.8, +0.8 ± 0.8
- FC1=NCSC1.N=CPCN → NCPC(N)N1CSC=C1F: 29.2 ± 0.8, -3.4 ± 0.8
- CC(=O)SN.NC=C=C(F)Br → C=C(OC(N)/C=C(\F)Br)SN: 29.7 ± 0.8, -8.9 ± 0.8
- C=CC(=S)C=C.O/C=N/CPS → C=CC(S)(C=C)C(O)/N=C/PS: 32.4 ± 0.9, -3.9 ± 0.8
- C=CSC1NO1.FCC#CCl → C[C@@H](S[C@H]1NO1)C(Cl)=C=CF: 32.4 ± 0.8, -32.7 ± 0.8
- CNC(=O)NF.N#CPCl → CNC(O)(N=C=PCl)NF: 32.7 ± 0.7, +24.1 ± 0.7
- CC(S)(Cl)C=N.S=NC#CCCl → CC(S)(Cl)C(=N)C(=C=NS)CCl: 33.2 ± 2.2, -53.4 ± 2.2
- C#CN=C=C=S.C=CN(C)O → C=C=NC(=C=S)ON(C)C=C: 33.9 ± 2.1, -42.8 ± 2.1
- O=CC12CN1N2.S=c1cc[nH]s1 → O[C@@H](n1ccc(=S)s1)[C@]12CN1N2: 35.8 ± 0.9, -13.2 ± 0.8
- CNC(=O)NF.N#CPCl → CN/C(=N/F)OC(=N)PCl: 35.9 ± 0.7, +9.7 ± 0.7
- C#CCCNO.C/C(O)=C\N=O → CC(=O)C(/C=C/CCNO)N=O: 36.2 ± 0.9, -36.0 ± 0.8
- C#CN(O)C=S.NC/C(S)=C/F → C#CN(O)C(S)S/C(=C\F)CN: 36.6 ± 0.8, -4.4 ± 0.8
- C=C1O/C1=C/S.O=C1C=C1CS → O=C1/C(=C\S)[C@@H]1C[C@@H]1O/C1=C/S: 39.6 ± 2.2, -31.4 ± 0.8
- BrCC1=CC1.OC#CNO → OC#CNOC1(CBr)CC1: 41.3 ± 0.7, -44.6 ± 0.7
- C=CCOPO.O=CCC[SiH3] → OPOCCCO/C=C\C[SiH3]: 42.0 ± 0.8, -11.0 ± 0.8
- O=C1N/C1=C\F.SC1NC=CO1 → O=C1N[C@@]1(CF)S[C@@H]1NC=CO1: 43.9 ± 2.2, -34.5 ± 0.8
- C=CCPC=C.N=C1CNSC1 → C=CCPCC/N=C1/CNSC1: 44.5 ± 0.8, -20.2 ± 0.9
- C=CC(=S)C=N.CC(C)(S)Br → CC(C)(Br)SCCC(=S)C=N: 46.6 ± 0.8, -22.0 ± 0.8
- CC(C)(Cl)CP.N#C/C=C/O → CC(C)(Cl)CPC(O)CC#N: 50.6 ± 2.2, -21.5 ± 0.8
- C=CN(C)CS.CCCP → CCCPCCN(C)CS: 52.5 ± 0.7, -18.9 ± 0.7
- C=C(Cl)CO.N=CSN=C=O → N=CSN(C=O)C/C(Cl)=C/O: 54.6 ± 0.8, -12.9 ± 0.8
- C#CC(=O)NS.CSC1(C)NN1 → CSC1(CC=C=C(O)NS)NN1: 67.9 ± 0.9, -2.1 ± 0.9
- C=CC(N)(N)N.ClN1CC=CO1 → NC(N)(N)CCC1=CON(Cl)C1: 90.1 ± 1.0, -26.8 ± 0.8